Loss of hydrogen cyanide, calculated (gas phase, no zero-point energy; products apart; closed-shell steps only; ±0.6 kcal/mol)

barrier, reaction energy in kcal/mol
- N=COC1=CC(=O)CN1 → C#N.O=C1C=C([O-])C[NH2+]1: 31.9, +15.4
- C=C(C)OC=N → C#N.CC(C)=O: 35.3, -4.3
- C=N[C@H](C)C(=C)[C@@H](C)NN → C#N.C/C=C(/C)C(C)NN: 44.3, +1.9
- C=NC1(C)CC=C1CC → C#N.CCC1=C(C)CC1: 45.2, +0.9
- C=NC(CO)C(=C)OC → C#N.CO/C(C)=C\CO: 49.5, +5.1
- N=CC/C=C/O → C#N.C=CCO: 49.6, +13.7
- N=COC1=CC(=O)CN1 → C#N.O=C1C=C(O)NC1: 61.1, +5.8
- C[C@H]1C[C@@H](OC=N)O[C@@]1(C)P → C#N.C[C@H]1C[C@@H](O)O[C@@]1(C)P: 65.4, +10.5
- B[C@H](CN)C(=C)[C@@H](N)OC=N → B[C@H](CN)C(=C)[C@@H](N)O.C#N: 70.8, +15.9
- C/C(N)=C(/C=N)CN → C#N.C/C(N)=C/CN: 80.0, +16.8